Calculated barriers (gas phase, electronic energies; closed-shell steps only)

reaction, barrier (kcal/mol)
C=C[C@@H]([SiH3])C[C@@H](C=C)B(O)O>>C=C[C@@H]([SiH3])C[C@H]1CCOB1O  79 ± 1
C=C[C@@H]([SiH3])C[C@@H](C=C)B(O)O>>C=CC(=C)B(O)O.C=CC[SiH3]  86 ± 1
C=C[C@@H]([SiH3])C[C@@H](C=C)B(O)O>>C=C[C@@H]1C[C@H](B(O)O)CC[SiH2]1  94 ± 1
C=C[C@@H]([SiH3])C[C@@H](C=C)B(O)O>>C=C[C@]1([SiH3])CC[C@@H](B(O)O)C1  95 ± 1
C=C[C@@H]([SiH3])C[C@@H](C=C)B(O)O>>C=C1CC[C@@H](B(O)O)C[C@@H]1[SiH3]  104 ± 1
C=C[C@@H](CC)C[C@H](Cl)C=C>>CCC1CCCC=C(Cl)C1  50 ± 1
C=C[C@@H](CC)C[C@H](Cl)C=C>>CC[C@H]1CC(Cl)=CC[C@H]1C  55 ± 1
C=C[C@@H](CC)C[C@H](Cl)C=C>>C=C[C@H]1CCCC[C@@H](Cl)C1  102 ± 1
C=CCCC(C=C)OC>>C=CCC/C=C\C.C=O  50 ± 1
C=CCCC(C=C)OC>>COC1=CCC(C)CC1  51 ± 1
C=CCCC(C=C)OC>>C=CC.C=CC(=C)OC  61 ± 1
C=CCCC(C=C)OC>>C=C[C@@H]1C[C@H](OC)[C@@H]1C  61 ± 2
C=CCCC(C=C)OC>>C=C/C=C/CC=C.CO  70 ± 1
C=CCCC(C=C)OC>>C=C=CCCC=C.CO  78 ± 1
C=CCCC(C=C)OC>>C=C1[C@@H](OC)CC[C@@H]1C  92 ± 1
C=CCCC(C=C)OC>>C=C1CC[C@@H](OC)[C@@H]1C  96 ± 1
C=CCCC(C=C)c1ccc(C)cc1>>Cc1ccc(C2=CCCCCC2)cc1  49 ± 1
C=C[C@@H](Cl)C[C@@H](C=C)C(C)=O>>CC(=O)C1=CCCCC(Cl)C1  47 ± 1
C=C[C@@H](Cl)C[C@@H](C=C)C(C)=O>>CC(=O)C1CCCC=C(Cl)C1  52 ± 1
C=C[C@@H](Cl)C[C@@H](C=C)C(C)=O>>C=C[C@@H](Cl)CC1=CCO[C@H]1C  72 ± 2
C=C[C@@H](Cl)C[C@@H](C=C)C(C)=O>>C=C/C(CC(Cl)C=C)=C(/C)O  73 ± 1
C=C[C@H](C[C@H](C=C)C(C)C)SC>>C=CC.C=CC(C/C=C/C)SC  60 ± 1